Computed reactions and barriers (electronic energies, gas phase; reactants and products apart; closed-shell steps only)

CC[C@H:1]1[C@@H](C)[C@H:2]1[OH:3]>>CC[CH2:1]C(C)[CH:2]=[O:3]
broken C1–C2, O3–H4; formed C1–H4
Ea = 70.1 ± 0.3 kcal/mol; energy change -18.9 ± 0.3 kcal/mol

CC[C@@H:1]1[C@H](O)[C@@H:2]1[CH3:3]>>CC[CH2:1]C(O)[CH:2]=[CH2:3]
broken C1–C2, C3–H4; formed C1–H4
Ea = 72.0 ± 2.0 kcal/mol; energy change -7.8 ± 0.3 kcal/mol


C=C/[CH:3]=C(\O)[CH3:4].O/N=C(/O)[CH:1]=[S:2]>>C=C[CH:3](C(O)=[CH2:4])[S:2][CH2:1]/C(O)=N\O
broken C4–H5; formed C1–H5, S2–C3
Ea = 17.3 ± 0.8 kcal/mol; energy change -18.0 ± 0.9 kcal/mol

C/C(=C/C=[CH2:3])[OH:4].O/[N:1]=C(\C=S)[OH:2]>>CC(/C=C/[CH3:3])=[O:4].O[NH:1]C(C=S)=[O:2]
broken O2–H5, O4–H6; formed N1–H6, H5–C3
Ea = 19.0 ± 0.9 kcal/mol; energy change -16.4 ± 0.8 kcal/mol

C/C(O)=C/[CH:4]=[CH2:3].O/[C:2](C=S)=N/[OH:1]>>C/C(O)=C/[C@@H:4]([C@:2](O)(C=S)N=[O:1])[CH3:3]
broken O1–H5; formed C2–C4, H5–C3
Ea = 26.6 ± 0.9 kcal/mol; energy change -5.7 ± 0.8 kcal/mol

C/[C:4](O)=C/C=[CH2:3].O/C(C=[S:2])=N/[OH:1]>>C[CH:4](O)/C=C/[CH2:3][S:2]/C=C(\O)N=[O:1]
broken O1–H5; formed S2–C3, H5–C4
Ea = 34.9 ± 0.8 kcal/mol; energy change -7.9 ± 0.8 kcal/mol


C=CC#C[CH2:2]N(C#[CH:1])CCC>>C=CC#C/[CH:2]=[N+](\[C-]=[CH2:1])CCC
broken C2–H3; formed C1–H3
Ea = 61.3 ± 0.8 kcal/mol; energy change +16.8 ± 0.8 kcal/mol


CC(=O)O[C@H](C)O[C@@H:1]([CH3:2])[Br:3]>>CC(=O)OC(C)O[CH:1]=[CH2:2].[BrH:3]
broken C1–Br3, C2–H4; formed Br3–H4
Ea = 41.8 ± 0.7 kcal/mol; energy change +24.6 ± 0.7 kcal/mol

CC(=[O:1])[O:2][C@@H:3](O[C@@H](C)Br)[CH3:4]>>CC(Br)O[CH:3]=[CH2:4].CC([OH:1])=[O:2]
broken O2–C3, C4–H5; formed O1–H5
Ea = 46.9 ± 0.7 kcal/mol; energy change +22.0 ± 0.7 kcal/mol

C[C@@H](Br)[O:4][C@@H:3](C)[O:2][C:1](C)=O>>CC(Br)[O:4][C:1](C)=O.C[CH:3]=[O:2]
broken C1–O2, C3–O4; formed C1–O4
Ea = 55.8 ± 0.7 kcal/mol; energy change +15.2 ± 0.7 kcal/mol

C[C@@H](Br)O[C@@H](C)[O:3][C:2](=O)[CH3:1]>>C[C@@H](Br)O[C@@H](C)[OH:3].O=[C:2]=[CH2:1]
broken C1–H4, C2–O3; formed O3–H4
Ea = 76.7 ± 0.7 kcal/mol; energy change +37.4 ± 0.7 kcal/mol

CC(=O)O[C@H](C)[O:1][C@H:2](Br)[CH3:3]>>Br[CH:2]=[CH2:3].CC(=O)OC(C)[OH:1]
broken O1–C2, C3–H4; formed O1–H4
Ea = 78.0 ± 0.7 kcal/mol; energy change +20.5 ± 0.7 kcal/mol